Computed reactions and their energies (gas phase, no zero-point energy; reactants and products apart; closed-shell steps only; ±0.6 kcal/mol)

NOC#C/C([S-])=C1/C2=C[S+]21

| product | reaction energy (kcal/mol) | kind |
|---|---|---|
| NOC#CC1=C(C2=CS2)S1 | -17 |  |

---

N=C(F)N=C=S.NC12CCN1C2

| product | reaction energy (kcal/mol) | kind |
|---|---|---|
| N/C(F)=N\C(=S)[C@H]1CN2C[C@@]12N | -22 | addition |

---

CC[C@H](ON)[C@@H](C)CCl

| product | reaction energy (kcal/mol) | kind |
|---|---|---|
| C=C(C)C(CC)ON.Cl | 16 | loss of hydrogen chloride |
| C[C@@H](C=O)[C@@H](C)CCl.N | -32 | loss of ammonia |
| C=CC(CC)ON.CCl | 26 | loss of chloromethane |

---

O[C@H](S)[C@@]1(Cl)CO1

| product | reaction energy (kcal/mol) | kind |
|---|---|---|
| O.S=CC1(Cl)CO1 | 15 | loss of water |
| O=C(CCl)C(O)S | -24 |  |
| O=CC1(Cl)CO1.S | 15 | loss of hydrogen sulfide |
| O[C@H]1OC[C@@]1(S)Cl | -7 |  |
| Cl.O/C(S)=C1\CO1 | 32 | loss of hydrogen chloride |
| Cl.OC=S.[C]1CO1 | 66 |  |

---

CC(C)(C)C(N)N=N

| product | reaction energy (kcal/mol) | kind |
|---|---|---|
| C=C(C)C.N/C=N/N | 16 |  |
| CC(C)(C)/C(N)=N\N | -5 | [1,3] hydrogen shift |

---

CC(C)CN(C)OCO

| product | reaction energy (kcal/mol) | kind |
|---|---|---|
| C=O.CC(C)CN(C)O | 21 | loss of formaldehyde |
| C/N=C\C(C)C.OCO | -16 |  |
| C=NCC(C)C.OCO | -16 |  |
| CC(C)N(C)COCO | -24 |  |
| C=C(C)C.CNOCO | 20 |  |

---

CC(O)OCCSN

| product | reaction energy (kcal/mol) | kind |
|---|---|---|
| CC=O.NSCCO | 16 | loss of acetaldehyde |
| C=CSN.CC(O)O | 15 |  |
| C=CO.NSCCO | 25 |  |
| CC1OCCO1.[NH3+][S-] | 35 |  |
| C.NSCCOC=O | -1 | loss of methane |

---

NC(=O)CCBr.OC1NNCO1

| product | reaction energy (kcal/mol) | kind |
|---|---|---|
| N[C@](O)(CCBr)N1CO[C@@H](O)N1 | 4 | addition |